Easiest reactions found, calculated (electronic energies, gas phase; relative to separate molecules; from a machine-learned potential, ±0.8 kcal/mol)

reactant: O=C1CC=CN1.OC(F)C=S
product: O=C1C=C[C@H](SC[C@H](O)F)N1
barrier: 18.4 kcal/mol
reaction energy: -27.5 kcal/mol

reactant: O=C1CC=CN1.OC(F)C=S
product: OC(F)CSOc1ccc[nH]1
barrier: 28.2 kcal/mol
reaction energy: 0.6 kcal/mol

reactant: O=C1CC=CN1.OC(F)C=S
product: O=C1CC[C@H](O[C@@H](F)C=S)N1
barrier: 34.0 kcal/mol
reaction energy: -17.4 kcal/mol

reactant: O=C1CC=CN1.OC(F)C=S
product: O/C(F)=C/SC1(O)CC=CN1
barrier: 34.4 kcal/mol
reaction energy: 4.7 kcal/mol